Computed reactions and barriers (gas phase, electronic energies; ±2 kJ/mol)

reactant: SNCC[N:1]1N[CH2:2]1
product: SNCC/[N:1]=[NH+]/[CH2-:2]
bonds: broken N1–C2
reaction energy: +25 kJ/mol
barrier: 205 kJ/mol